Calculated start, saddle point and product (gas phase, no zero-point energy; from a machine-learned potential, ±0.7 kcal/mol)

CC(Cl)(C#CCCO)PN → CC(Cl)=C=CCCO.N=P

Start (Å)
C -0.17 2.14 -2.24
C 0.06 1.63 -0.83
Cl -0.71 2.78 0.34
C -0.50 0.31 -0.60
C -0.86 -0.81 -0.33
C -1.21 -2.13 0.20
C -1.15 -2.09 1.73
O 0.10 -1.63 2.20
P 1.90 1.65 -0.45
N 1.99 0.63 0.89
H -1.23 2.24 -2.44
H 0.30 3.12 -2.36
H 0.26 1.44 -2.96
H -2.21 -2.42 -0.12
H -0.50 -2.87 -0.18
H -1.27 -3.09 2.12
H -1.96 -1.46 2.11
H 0.17 -0.69 1.97
H 2.18 0.73 -1.50
H 2.67 0.89 1.58
H 1.92 -0.37 0.78

Saddle point (Å), 46.4 kcal/mol above the start
C -0.29 1.99 -2.53
C -0.51 1.62 -1.09
Cl -1.48 2.84 -0.24
C -0.74 0.34 -0.67
C -0.42 -0.65 0.05
C -0.90 -1.96 0.57
C -0.72 -2.00 2.09
O 0.63 -1.92 2.47
P 1.57 1.87 -0.19
N 1.84 0.60 0.80
H -1.25 2.15 -3.02
H 0.28 2.91 -2.60
H 0.25 1.19 -3.04
H -1.95 -2.11 0.31
H -0.31 -2.77 0.14
H -1.09 -2.96 2.47
H -1.31 -1.21 2.56
H 0.94 -1.02 2.36
H 2.14 1.43 -1.43
H 2.46 -0.08 0.38
H 0.63 -0.25 0.51

Product (Å), 31.4 kcal/mol from the start
C -0.57 1.32 -2.77
C -0.71 1.28 -1.28
Cl -1.42 2.72 -0.58
C -0.35 0.30 -0.49
C 0.03 -0.71 0.25
C -0.87 -1.85 0.66
C -1.13 -1.84 2.16
O 0.05 -2.00 2.92
P 1.96 2.26 0.40
N 3.00 1.08 0.47
H -1.55 1.45 -3.23
H 0.06 2.15 -3.06
H -0.13 0.39 -3.12
H -1.82 -1.79 0.13
H -0.38 -2.79 0.40
H -1.77 -2.68 2.42
H -1.65 -0.92 2.44
H 0.54 -1.17 2.92
H 1.97 2.69 -0.98
H 3.46 0.82 -0.40
H 1.05 -0.71 0.62

Bond lengths, start to saddle to product (Å; atoms in order): C2-P9 1.88, 2.28, 3.31; N10-H21 1.01, 1.51, 2.65; C5-H21 3.02, 1.21, 1.09


C[C@]1(N2CO2)CCNC[C@@H]1Br → C[C@]1(NC=O)CCNC[C@@H]1Br

Start (Å)
C -0.41 -1.28 -1.43
C -0.22 -0.45 -0.17
N -1.06 -0.84 0.99
C -2.34 -1.41 0.73
O -1.31 -2.31 1.02
C -0.58 1.03 -0.42
C 0.66 1.84 -0.74
N 1.64 1.85 0.34
C 1.56 0.68 1.22
C 1.20 -0.57 0.43
Br 2.63 -0.93 -0.87
H -1.44 -1.23 -1.78
H 0.21 -0.88 -2.22
H -0.14 -2.32 -1.27
H -2.72 -1.45 -0.28
H -3.08 -1.27 1.51
H -1.05 1.43 0.48
H -1.31 1.09 -1.23
H 0.38 2.88 -0.96
H 1.13 1.44 -1.65
H 1.53 2.68 0.90
H 2.52 0.54 1.72
H 0.78 0.76 1.98
H 1.23 -1.44 1.07

Saddle point (Å), 38.2 kcal/mol above the start
C -0.47 -1.17 -1.45
C -0.31 -0.34 -0.19
N -1.26 -0.61 0.89
C -2.05 -1.81 0.78
O -1.17 -2.85 0.67
C -0.57 1.17 -0.49
C 0.74 1.89 -0.78
N 1.65 1.89 0.36
C 1.46 0.76 1.26
C 1.08 -0.49 0.50
Br 2.54 -0.96 -0.73
H -1.51 -1.13 -1.78
H 0.15 -0.75 -2.24
H -0.19 -2.20 -1.30
H -2.78 -1.72 -0.03
H -2.59 -1.96 1.72
H -1.06 1.63 0.36
H -1.25 1.24 -1.34
H 0.54 2.93 -1.07
H 1.23 1.42 -1.64
H 1.55 2.75 0.88
H 2.37 0.59 1.83
H 0.64 0.92 1.98
H 1.04 -1.35 1.17

Product (Å), -66.8 kcal/mol from the start
C -0.53 -1.28 -1.50
C -0.38 -0.40 -0.27
N -1.37 -0.80 0.74
C -1.47 -2.04 1.29
O -0.72 -2.96 1.08
C -0.68 1.07 -0.62
C 0.60 1.83 -0.94
N 1.51 1.89 0.20
C 1.35 0.79 1.14
C 1.01 -0.50 0.42
Br 2.48 -0.96 -0.79
H -1.57 -1.25 -1.82
H 0.10 -0.91 -2.31
H -0.25 -2.31 -1.29
H -2.08 -0.14 0.99
H -2.33 -2.11 1.98
H -1.17 1.56 0.23
H -1.38 1.10 -1.46
H 0.36 2.85 -1.26
H 1.10 1.35 -1.78
H 1.39 2.77 0.69
H 2.27 0.66 1.71
H 0.54 0.95 1.86
H 1.00 -1.34 1.11

Bond lengths, start to saddle to product (Å; atoms in order): N3-O5 1.50, 2.24, 2.28; C4-H15 1.08, 1.10, 2.02; N3-H15 2.18, 2.10, 1.01


C=C1OC1C(N)=O → NC(=O)C1CC1=O ([1,3] shift of a group)

Start (Å)
C 1.59 -0.69 -1.38
C 0.85 0.17 -0.72
O -0.10 1.12 -0.96
C 0.33 0.85 0.43
C -0.68 0.19 1.33
N -1.81 -0.19 0.71
O -0.42 0.02 2.50
H 2.27 -1.33 -0.84
H 1.53 -0.76 -2.46
H 0.90 1.65 0.89
H -1.96 0.01 -0.26
H -2.52 -0.66 1.25

Saddle point (Å), 31.2 kcal/mol above the start
C 1.64 -0.52 -1.41
C 0.64 0.21 -0.83
O -0.37 0.82 -1.35
C 0.48 0.53 0.55
C -0.71 0.14 1.36
N -1.88 -0.07 0.74
O -0.49 -0.05 2.55
H 2.51 -0.76 -0.82
H 1.60 -0.79 -2.45
H 1.21 1.11 1.11
H -1.99 0.18 -0.22
H -2.64 -0.42 1.29

Product (Å), -7.2 kcal/mol from the start
C 1.32 -0.27 -0.80
C 0.38 0.82 -1.05
O -0.27 1.43 -1.85
C 0.59 0.51 0.37
C -0.46 -0.22 1.17
N -1.65 -0.40 0.52
O -0.23 -0.66 2.27
H 2.38 -0.09 -0.88
H 0.99 -1.28 -1.01
H 1.23 1.13 0.96
H -1.90 0.20 -0.25
H -2.39 -0.83 1.05

Bond lengths, start to saddle to product (Å; atoms in order): O3-C4 1.48, 2.11, 2.55; C1-C4 2.69, 2.51, 1.58